Loss of chloromethane, calculated reaction energy (electronic energies, gas phase; products apart; closed-shell steps only; ±2 kJ/mol)

(reaction energy; kJ/mol)
C=C(C)OC(C)(Cl)OC | C=C(C)OC(C)=O.CCl | -40
CNC(Cl)OCCl | CCl.N=COCCl | +52
OCC1(CCl)CN1 | CCl.OCC1=NC1 | +139
CC(C)P(C)CCl | CCl.CP=C(C)C | +101
CCN[SiH](C)CCl | CC/N=[SiH]/C.CCl | +210
CCC(CC)(CCl)C(N)O | C/C=C(\CC)C(N)O.CCl | +90